Isomers, calculated energies in kJ/mol (gas phase, electronic energies; best shapes found)

CCSC/C(C)=P/C < CCC(S)/C(C)=P/C ≈ CCS/C=C(/C)PC
0, 2 ± 2, 2 ± 2

---

O=NOCC(=O)OO < O=C(C[N+](=O)[O-])OO < O=C(/C=[N+](/[O-])O)OO < O=C(/C=[N+](\[O-])O)OO
0, 5 ± 2, 29 ± 2, 46 ± 2

---

O=C(CC(F)F)OO < OC1(CC(F)F)OO1 < OO/C(O)=C/C(F)F < OO/C(O)=C\C(F)F
0, 64 ± 2, 110 ± 2, 113 ± 2

---

CC/C=C1/CN(N)C(SN)S1 < C=C(/C=C/C)SC(NN)SN < CCC=C=CN(N)C(S)SN
0, 56 ± 3, 130 ± 3

---

C#C/C=C1/OCC1(C)N=C < C#CC#CC(C)(CO)N=C < CC1(CO)C=C=C=CC=N1 < C#CC1=C(C)C1(CO)N=C
0, 27 ± 3, 48 ± 3, 86 ± 3

---

C=C1CCCC1=O < O=CC=C1CCC1 < C#CCCCC=O < C#CCC/C=C/O < C1=CCCCOC=1 < OC1C=C=CCC1
0, 104 ± 1, 147 ± 1, 185 ± 1, 212 ± 1, 221 ± 1

---

NC(=C=C=O)C/N=C(\O)C=S < C=NC(O)(C=S)C(=O)C#CN < C=NC(O)(C=S)C(O)=C=C=N < C=[NH+]C(O)(C=S)C([O-])=C=C=N < C=N[C@@]1(O)C2=C=C(N)S[C@H]1O2
0, 114 ± 3, 143 ± 3, 200 ± 4, 309 ± 3

---

C=C1SC(=O)CC[C@H]1[C@@H](C)F < C=C1S[C@]2(C)OC[C@H]1[C@@]2(C)F < C=C1OC[C@H]2[C@H](F)CC[C@@H]2S1 < C=C1OC[C@@H]([C@@H](C)F)C(=C)S1 < C#CSC(=C)[C@@H](CO)[C@@H](C)F < C#COC[C@H](C(=C)S)[C@@H](C)F < C=C1OCC(C(C)F)=C([CH2-])[SH+]1 < C=C1S[C@@H]2C[C@](C)(F)[C@@H]1CO2
0, 37 ± 3, 68 ± 3, 113 ± 3, 246 ± 3, 293 ± 3, 424 ± 3, 532 ± 3

---

C=C=C(O)C(C)N < CC(N)C#CCO < CC(N)/C=C1\CO1
0, 23 ± 2, 47 ± 2

---

CC1CCB(O)C1 < C/C=C/B(O)CC < CCB1OC1CC < CC[C@@H]1B(O)[C@H]1C
0, 49 ± 2, 166 ± 2, 169 ± 2